Isomers, calculated energies in kcal/mol (electronic energies, gas phase; best shapes found; ±0.6 kcal/mol)

CC(C)=C1CCC[SiH2]1 < C=C(C)C(=C)[SiH2]CC < CC[SiH2]C1=C(C)CC1 < CC[SiH]1CC1=C(C)C
0.0, 15.7, 20.6, 28.0

BC(CC)/C(=C/Cl)CF < BC(F)/C(=C\Cl)CCC < CC[C@H]1B[C@]1(CF)CCl
0.0, 3.2, 10.7

CC(C=O)CCCC#N < CC1=N[C@H]2O[C@@H]1C[C@@H]2C < C=C/N=C\C(C)CC=O < C=C=N[C@H]1OCC[C@@H]1C < C=CCCO/C=N/C=C < C=C=N[C@@H](O)[C@@H](C)C=C < C=C=N/C=C(\C)CCO
0.0, 3.8, 27.1, 27.7, 31.5, 37.6, 37.8

CC(C)/P=C/C=C=O < CC(C)P1CC1=C=O < CC(C)=PCC=C=O < C=C1C(=O)P1C(C)C < CC(C)=PCC#CO
0.0, 3.2, 3.3, 17.8, 32.1

C=CCC1(O)CC/C1=N\C < C=CCC1(O)CC/C1=N/C < C=CCN(C)C(=C)C(=C)O < C=CCN(C)C(=C=O)CC < C=CCN(C)C1=C(O)CC1
0.0, 1.7, 3.6, 9.4, 13.8

CCC1(F)CCO1 < CC/C(F)=C/CO < CC/C(F)=C\CO
0.0, 1.6, 3.3